Loss of nitrogen: 8 computed examples (gas phase, no zero-point energy; products apart; from a machine-learned potential, ±3 kJ/mol)

barrier, reaction energy in kJ/mol
- C=C(C)[C@@](C)(N=N)[C@](C)(N)O → CC(C)=C(C)C(C)(N)O.N#N: 60, -214
- CC(=N)C(C=C(C)C)N=N → CC(=N)/C=C/C(C)C.N#N: 54, -237
- N=NC/C(=N/Cl)C(=O)Br → C=C(NCl)C(=O)Br.N#N: 43, -224
- CC(=N)C(C=C(C)C)N=N → CC(C)=C[C@@H]1N[C@H]1C.N#N: 173, -154
- C=C(N)C(N)(N)N=N → CC(N)=C(N)N.N#N: 49, -220
- C=N[BH-](C(C)=O)c1n[nH+]sn1 → C=N[BH-](C#[N+]S)C(C)=O.N#N: 184, -172
- CC(=N)C(C=C(C)C)N=N → CC(C)=C/C=C(\C)N.N#N: 48, -235
- C#CC1(N=N)CO1 → C=C=C1CO1.N#N: 51, -194